Calculated relative energies of isomers, kcal/mol (gas phase, no zero-point energy; best shapes found; ±0.6 kcal/mol)

| isomer | energy |
|---|---|
| CCNC(=O)CC | 0 |
| CCOC(=N)CC | 16 |
| C/C=C(/N)OCC | 30 |

---

| isomer | energy |
|---|---|
| S=Cc1sccc1Cl | 0 |
| S=C=C1SCC=C1Cl | 25 |
| C=C/C(Cl)=C1\SC1=S | 43 |
| S=C=C=C(Cl)/C=C\S | 46 |
| S=C=C=C(Cl)CC=S | 53 |